Loss of methanol, calculated barrier and reaction energy (gas phase, electronic energies; products apart; closed-shell steps only; ±0.6 kcal/mol)

barrier, reaction energy in kcal/mol
- CO[C@@]1(C=O)S[C@@]1(O)OC → CO.COC1(C=O)SC1=O: 44, 14
- CO[C@@]1(O)[C@H](C)N[SiH2][C@@H]1N → CO.C[C@@H]1N[SiH2][C@H](N)C1=O: 46, 12
- C=CCC(N)(O)OC → C=CCC(=N)O.CO: 52, 10
- CON(C)P(O)OCF → C=NP(O)OCF.CO: 54, -13
- C=NCC(N)(CC)OC → C=NCC(=N)CC.CO: 55, 14
- COCC1(O)CN1 → CO.O=C1CNC1: 60, 7
- COC(N)(CCS)SC → CO.CS/C(N)=C/CS: 60, 16
- CO[C@@](C)(N)[C@](C)(Cl)CN → C=C(N)C(C)(Cl)CN.CO: 60, 17
- COC1(C)CC=C(C)O1 → CO.Cc1ccc(C)o1: 61, 7
- C=C([C@@H]([SiH3])CC)[C@@](C)(O)OC → C=C(O)C(=C)C([SiH3])CC.CO: 65, 20
- CCC(F)CCOC → C=CC(F)CC.CO: 70, 18
- COCC(F)CCF → C=C(F)CCF.CO: 77, 15
- CO/C(C)=C(\F)OC → C=C=C(F)OC.CO: 80, 32
- COC(=O)C(F)COC(C)=O → CC(=O)OCC(F)=C=O.CO: 89, 52